Computed reactions, easiest found (electronic energies, gas phase; products apart; closed-shell steps only; ±0.6 kcal/mol)

CC(=O)CC(O)CF

| product | reaction energy (kcal/mol) | barrier (kcal/mol) |
|---|---|---|
| C=C(C)O.O=CCF | 29.2 | 40.6 |
| C/C(O)=C/C(O)CF | 6.7 | 56.5 |
| C=C(O)CC(O)CF | 9.9 | 69.1 |
| C=C(O)CC(C)=O.F | 7.2 | 70.2 |
| CC(=O)C/C=C\F.O | 14.5 | 73.6 |
| CC(=O)C/C=C/F.O | 16.1 | 78.4 |
| C.O=C1CC(CF)O1 | 11.4 | 84.7 |
| CC(=O)CC=O.CF | 19.1 | 91.8 |
| CC(C)=O.O=CCF | 18.2 | 94.1 |

C/C(=C/O)C(C)CN

| product | reaction energy (kcal/mol) | barrier (kcal/mol) |
|---|---|---|
| C/C=C(/C)CO.C=N | 25.4 | 58.4 |
| C.C/C(C=O)=C\CN | 11.1 | 64.0 |
| C/C=C(/C)C=O.CN | 12.8 | 65.7 |
| C[C@@H](C=O)[C@@H](C)CN | -8.2 | 66.7 |
| C.C/C(C=O)=C/CN | 10.9 | 66.7 |
| C[C@@H]1CN[C@]1(C)CO | 6.3 | 80.1 |

CC(=O)CC(O)Cl

| product | reaction energy (kcal/mol) | barrier (kcal/mol) |
|---|---|---|
| C=C(C)O.O=CCl | 24.8 | 36.6 |
| CC(=O)CC=O.Cl | 15.1 | 38.2 |
| CC(=O)/C=C/O.Cl | 17.7 | 46.4 |
| C[C@@]1(O)C[C@@H](Cl)O1 | 15.4 | 50.6 |
| C=C(O)CC(O)Cl | 12.3 | 69.4 |
| C/C(O)=C\C(O)Cl | 13.8 | 70.8 |
| C/C(O)=C/C(O)Cl | 11.2 | 71.9 |